Isomers, calculated energies in kJ/mol (gas phase, no zero-point energy; best shapes found)

O=COC1CC=C1O < O=C1C=CC1OCO < O=C1[C@H]2C[C@@H]1OCO2 < C=COCOC=C=O
0, 57 ± 1, 63 ± 1, 137 ± 1

OCC1(F)CCCS1 < FC1(CS)CCCO1 < FC1(S)CCCOC1 < C=CCC(F)(S)CO < COCCCC(F)=S < CCCOCC(F)=S
0, 10 ± 2, 42 ± 2, 93 ± 2, 104 ± 2, 111 ± 2

CC1=C(C)[C@@]2(C)[C@H]3C[C@@H]1[SiH2][C@H]32 < CC1=C(C)C2(C)C[SiH2]C2=C1C < CC1=C2C[SiH2]C(C2)C(C)=C1C < C=C1C[C@H]2[SiH2][C@@]2(C)C(C)=C1C < CC1=C(C)[C@H](C)[C@H]2C=C1C[SiH2]2
0, 56 ± 3, 70 ± 3, 105 ± 3, 251 ± 9

Cc1[nH]ccc1Br < CC1=NCC=C1Br < CC1=C(Br)CC=N1 < C=C=NC/C=C/Br
0, 46 ± 2, 57 ± 2, 201 ± 2

C/C=C1\COC(=N)C1CO < CC/C(CO)=C(\C#N)CO < C/C=C(\CO)C(C#N)CO < C/C=C(\CO)C1COC1=N < C/C=C(\CO)C(=C=N)CO < C/C=C(\CO)C1(C=N)CO1 < CCC1(C(=C=N)CO)CO1
0, 28 ± 3, 32 ± 3, 80 ± 3, 132 ± 3, 152 ± 3, 175 ± 3

N[C@H]1NC=CC[C@H]1O < N=CC(O)C/C=C\N < N=CCCC(O)C=N < N[C@H]1NC[C@@H]2C[C@H]1O2 < C=CCNC(N)C=O < N[C@H]1[NH+]=CCC[C@H]1[O-]
0, 61 ± 2, 62 ± 2, 89 ± 2, 90 ± 2, 167 ± 2